Calculated reactions, lowest barriers found (electronic energies, gas phase; products apart; closed-shell steps only)

**C[C@]12CO[C@](Cl)(CO1)O2**
* CC(=O)COC1(Cl)CO1, activation energy 255 ± 3 kJ/mol   reaction energy 96 ± 3 kJ/mol
* CC1=COC(Cl)(CO)O1, activation energy 269 ± 3 kJ/mol   reaction energy 13 ± 3 kJ/mol
* C=C1COC(Cl)(CO)O1, activation energy 274 ± 3 kJ/mol   reaction energy 20 ± 3 kJ/mol
* C[C@]1(C=O)OC[C@H](Cl)O1, activation energy 350 ± 9 kJ/mol   reaction energy 3 ± 3 kJ/mol
* C[C@H]1O[C@@]2(Cl)CO[C@@H]1O2, activation energy 380 ± 3 kJ/mol   reaction energy 13 ± 3 kJ/mol

**C=C(CBr)N(O)C(=N)N**
* C/C(CBr)=N/O.N#CN, activation energy 163 ± 3 kJ/mol   reaction energy 15 ± 3 kJ/mol
* C/C(CBr)=N/O.N=C=N, activation energy 193 ± 3 kJ/mol   reaction energy 30 ± 3 kJ/mol
* C/C(CBr)=N\O.N=C=N, activation energy 221 ± 3 kJ/mol   reaction energy 25 ± 3 kJ/mol
* CC1(CBr)ON1C(=N)N, activation energy 267 ± 3 kJ/mol   reaction energy 3 ± 3 kJ/mol

**CC(C)[C@H]([C@@H](C)O)[C@H]1CO1**
* CC(C)[C@@H]1[C@@H](C)O[C@@H]1CO, activation energy 254 ± 2 kJ/mol   reaction energy -26 ± 2 kJ/mol
* CC(=O)[C@H](C(C)C)[C@@H](C)O, activation energy 261 ± 9 kJ/mol   reaction energy -116 ± 2 kJ/mol
* CC(C)[C@@H](CC=O)[C@@H](C)O, activation energy 265 ± 9 kJ/mol   reaction energy -86 ± 2 kJ/mol
* CC(C)/C(=C/CO)C(C)O, activation energy 271 ± 2 kJ/mol   reaction energy -36 ± 2 kJ/mol
* C/C=C(\C(C)C)C1CO1.O, activation energy 306 ± 2 kJ/mol   reaction energy 56 ± 2 kJ/mol

**C=CC(=C=O)C#N**
* N#CC1=CCC1=O, activation energy 127 ± 2 kJ/mol   reaction energy 9 ± 2 kJ/mol
* N#CC1=CCO[C]1, activation energy 221 ± 2 kJ/mol   reaction energy 156 ± 2 kJ/mol
* N#CC1(C=O)C=C1, activation energy 311 ± 9 kJ/mol   reaction energy 135 ± 2 kJ/mol
* C#C.N=C=C=C=O, activation energy 358 ± 2 kJ/mol   reaction energy 239 ± 2 kJ/mol
* C#C.N#CC#CO, activation energy 361 ± 2 kJ/mol   reaction energy 296 ± 2 kJ/mol
* N=C1C=CC1=C=O, activation energy 462 ± 2 kJ/mol   reaction energy 115 ± 2 kJ/mol

**C=C=C(N)OC(=O)CC**
* C=C=C=N.CCC(=O)O, activation energy 149 ± 3 kJ/mol   reaction energy 75 ± 3 kJ/mol
* C=CC(N)=O.CC=C=O, activation energy 161 ± 3 kJ/mol   reaction energy -16 ± 3 kJ/mol
* CCC(=O)OCC#CN, activation energy 185 ± 3 kJ/mol   reaction energy 9 ± 3 kJ/mol
* C#CC(N)=O.CCC=O, activation energy 231 ± 3 kJ/mol   reaction energy 52 ± 3 kJ/mol
* C=C1C(=N)OC1(O)CC, activation energy 232 ± 3 kJ/mol   reaction energy -30 ± 3 kJ/mol

**C=C[C@H](F)C[C@H](C)O**
* C[C@H]1C[C@@H](F)[C@@H](C)O1, activation energy 241 ± 2 kJ/mol   reaction energy -53 ± 2 kJ/mol
* C[C@H]1C[C@@H](F)[C@H](C)O1, activation energy 245 ± 2 kJ/mol   reaction energy -49 ± 2 kJ/mol
* C[C@H]1C[C@@H](F)CCO1, activation energy 284 ± 2 kJ/mol   reaction energy -61 ± 2 kJ/mol
* C=C=CCC(C)O.F, activation energy 297 ± 2 kJ/mol   reaction energy 100 ± 2 kJ/mol
* C=CC(F)/C=C/C.O, activation energy 299 ± 2 kJ/mol   reaction energy 62 ± 2 kJ/mol
* C=CCC(F)C=C.O, activation energy 304 ± 2 kJ/mol   reaction energy 68 ± 2 kJ/mol

**CCP(N)CCS**
* C=CP(N)CC.S, activation energy 298 ± 2 kJ/mol   reaction energy 88 ± 2 kJ/mol
* CCP=N.CCS, activation energy 383 ± 2 kJ/mol   reaction energy 117 ± 2 kJ/mol

**CC(=O)C(C)(C)OCP(C)C**
* CC(C)=C(C)O.CP(C)C=O, activation energy 227 ± 3 kJ/mol   reaction energy 73 ± 3 kJ/mol
* C=C(C)OCP(C)C.CC=O, activation energy 357 ± 3 kJ/mol   reaction energy 105 ± 3 kJ/mol

**CS/C(=N/CN)OCNN**
* C=NN.CS/C(O)=N/CN, activation energy 147 ± 3 kJ/mol   reaction energy 5 ± 3 kJ/mol

**N/C=C1\NCOC(=O)N1**
* N/C=C1/N=C(O)OCN1, activation energy 198 ± 3 kJ/mol   reaction energy 50 ± 3 kJ/mol
* C=N/C(=C\N)NC(=O)O, activation energy 208 ± 3 kJ/mol   reaction energy 3 ± 3 kJ/mol
* NCC1=NC(=O)OCN1, activation energy 244 ± 3 kJ/mol   reaction energy -12 ± 3 kJ/mol
* N/C=C(/N=C=O)NCO, activation energy 329 ± 3 kJ/mol   reaction energy 59 ± 3 kJ/mol
* NC=C(NC=O)NC=O, activation energy 334 ± 3 kJ/mol   reaction energy -15 ± 3 kJ/mol

**ONC1([SiH3])CCCN=N1**
* [O-]NC1([SiH3])CCC[NH+]=N1, activation energy 128 ± 3 kJ/mol   reaction energy 75 ± 3 kJ/mol
* N=NCCC/C([SiH3])=N\O, activation energy 182 ± 3 kJ/mol   reaction energy -4 ± 3 kJ/mol
* ONC1=NN=CCC1.[SiH4], activation energy 198 ± 3 kJ/mol   reaction energy 39 ± 3 kJ/mol

**NNC[C@H]1N=NCN(N)[C@@H]1O**
* NNC/N=N\C(C=O)CNN, activation energy 194 ± 3 kJ/mol   reaction energy 63 ± 3 kJ/mol
* NNC[C@H]1[N-]N=CN([NH3+])[C@@H]1O, activation energy 230 ± 3 kJ/mol   reaction energy 178 ± 3 kJ/mol
* C=N/N=C(/CNN)C(O)NN, activation energy 279 ± 3 kJ/mol   reaction energy 10 ± 3 kJ/mol
* NNC[C@H]1NN=CN(N)[C@@H]1O, activation energy 285 ± 3 kJ/mol   reaction energy -79 ± 3 kJ/mol
* N.N=C[C@H]1N=NCN(N)[C@@H]1O, activation energy 287 ± 3 kJ/mol   reaction energy -51 ± 3 kJ/mol
* NNCC1N=NCN([NH3+])[C-]1O, activation energy 304 ± 3 kJ/mol   reaction energy 301 ± 3 kJ/mol